[1,4] shift of a group, calculated reaction energy and barrier (gas phase, electronic energies; closed-shell steps only; from a machine-learned potential)

(reaction energy, barrier; kcal/mol)
CNO/C(O)=C\NN>>CN[NH+](N)/C=C(\[O-])O  -17.5 ± 0.6  15.1 ± 0.6
O=NC#C/C=C1\CN1>>N=C1C=C(C#[N+][O-])C1  -50.5 ± 0.6  37.7 ± 2.1
CC/C=C/SNOC>>CCC(C=S=N)OC  -15.8 ± 0.6  53.5 ± 2.1
CCC(F)(SO)C(=O)N(C)Cl>>CCC(F)(/C([O-])=N/C)[S+](O)Cl  44.6 ± 2.2  55.6 ± 2.2
CO/C=C(/C=S)OC>>C[O+](C)/C(C=O)=C\[S-]  24.1 ± 0.6  85.6 ± 0.6